Calculated reactions and barriers (gas phase, electronic energies; reactants and products apart; from a machine-learned potential, ±0.8 kcal/mol)

C[SiH2][C:1](=S)[Cl:2].FC1(F)OC1[SH:3]>>C[SiH2][C:1](=S)[S:3]C1OC1(F)F.[ClH:2]
broken C1-Cl2, S3-H4; formed C1-S3, Cl2-H4
barrier 26.9 kcal/mol   energy change -10.3 kcal/mol

C[SiH2][C:1](Cl)=[S:2].FC1(F)OC1[SH:3]>>C[SiH2][C@:1](Cl)([SH:2])[S:3][C@@H]1OC1(F)F
broken S3-H4; formed C1-S3, S2-H4
barrier 30.2 kcal/mol   energy change -15.8 kcal/mol

C[SiH2][C:1](Cl)=[S:2].FC1(F)OC1[SH:3]>>C[SiH2][C@@:1](Cl)([SH:2])[S:3][C@@H]1OC1(F)F
broken S3-H4; formed C1-S3, S2-H4
barrier 31.1 kcal/mol   energy change -15.4 kcal/mol

* * *

C[Si](C)(C)C(C[OH:1])O[P:2](O)(O)=[O:3]>>C[Si](C)(C)C1C[O:1][P:2](O)(O)([OH:3])O1
broken O1-H4; formed O1-P2, O3-H4
barrier 26.0 kcal/mol   energy change +9.2 kcal/mol

C[Si](C)(C)[CH:3]([CH2:2][OH:1])[O:4]P(=O)(O)O>>C[Si](C)(C)[CH:3]([OH:1])[CH2:2][O:4]P(=O)(O)O
broken O1-C2, C3-O4; formed O1-C3, C2-O4
barrier 60.0 kcal/mol   energy change +1.7 kcal/mol

C[Si](C)(C)C(O[P:2](O)(O)=[O:3])[CH2:1]O>>C[Si](C)(C)C1O[P:2](O)(O)([OH:3])[CH:1]1O
broken C1-H4; formed C1-P2, O3-H4
barrier 62.0 kcal/mol   energy change +40.3 kcal/mol

C[Si](C)(C)[CH:3](OP(=O)(O)O)[CH2:2][OH:1]>>C[Si](C)(C)[C:3](OP(=O)(O)O)=[CH2:2].[OH2:1]
broken O1-C2, C3-H4; formed O1-H4
barrier 66.0 kcal/mol   energy change +13.9 kcal/mol